Easiest reactions found, calculated (electronic energies, gas phase; products apart)

Reactions of COC/C(C)=C/CF
  C=C(C)CCF.C=O   barrier 49.6 ± 0.6 kcal/mol   reaction energy 8.3 ± 0.6 kcal/mol  (loss of formaldehyde)
  C=CC(=C)COC.F   barrier 59.8 ± 0.6 kcal/mol   reaction energy 9.9 ± 0.6 kcal/mol  (loss of hydrogen fluoride)
  C=C/C(C)=C\OC.F   barrier 70.0 ± 0.6 kcal/mol   reaction energy 5.1 ± 0.6 kcal/mol  (loss of hydrogen fluoride)
  C=C=C(C)COC.F   barrier 75.0 ± 0.6 kcal/mol   reaction energy 21.8 ± 0.6 kcal/mol  (loss of hydrogen fluoride)
  CO[C@@H]1[C@H](C)[C@H]1CF   barrier 77.6 ± 0.6 kcal/mol   reaction energy 5.6 ± 0.6 kcal/mol
  C.C/C(C=O)=C\CF   barrier 88.5 ± 2.1 kcal/mol   reaction energy -4.9 ± 0.6 kcal/mol  (loss of methane)
  C=C(C)/C=C\F.CO   barrier 89.6 ± 0.6 kcal/mol   reaction energy 12.3 ± 0.6 kcal/mol  (loss of methanol)
  CC1(CCF)COC1   barrier 95.5 ± 0.6 kcal/mol   reaction energy -0.6 ± 0.6 kcal/mol